Computed reactions, easiest found (gas phase, no zero-point energy; products apart; closed-shell steps only; from a machine-learned potential)

product, barrier, reaction energy (kJ/mol)

C=CC(C#N)CBr
Br.C=CC(=C)C#N	253 ± 2	+58 ± 2
C=CC1(CBr)C=N1	314 ± 9	+161 ± 2
C=CC(Br)CC#N	315 ± 2	-8 ± 2
C#C.N=C=CCBr	349 ± 2	+262 ± 2
BrCC1[C]NC=C1	384 ± 2	+141 ± 2
CP(C)C(C#N)Cc1ccco1
C=C1OC=CC1N=C=CP(C)C	244 ± 4	+189 ± 4
C=PC.N=C=CCc1ccco1	258 ± 4	+247 ± 4
CP(C)[C@@H]1C[C@]23C=C[C@H](N=C12)O3	278 ± 4	+260 ± 4
C=C(C#N)P(C)C.c1ccoc1	319 ± 9	+110 ± 4
CP1C[C@@H]2C=C[C@@H](C[C@@H]1C#N)O2	350 ± 4	+202 ± 4
CC(C#N)c1ccc(Cl)cc1
CC(C#N)=C1C=CC(Cl)C=C1	406 ± 3	+96 ± 3
N#Cc1ccc(C(C#N)Cc2ccco2)cc1
N#Cc1ccc([C@@]2(C#N)C[C@]23CC=CO3)cc1	355 ± 10	+111 ± 5
N#CC(Cl)CCF
Cl.N#C/C=C/CF	270 ± 2	+57 ± 2
Cl.N#C/C=C\CF	271 ± 2	+61 ± 2
C=CC(Cl)C#N.F	274 ± 2	+61 ± 2
C=CF.N=C=CCl	321 ± 2	+220 ± 2
F[C@@H]1C[C@@H](Cl)[C]N1	367 ± 2	+133 ± 2
N#CC(CF)CCl	370 ± 2	-7 ± 2
C=C.N#CC(F)Cl	413 ± 9	+141 ± 2
N#CCCC1CO1
CC(=O)CCC#N	255 ± 9	-120 ± 2
N#CC/C=C\CO	273 ± 2	-29 ± 2
N#CCCCC=O	273 ± 9	-96 ± 2
N=C=CCC1CO1	392 ± 2	+114 ± 2
N#CCC1COC1	396 ± 3	+5 ± 2